Lowest calculated barriers found (gas phase, electronic energies; reactants and products apart; ±0.8 kcal/mol)

C=C(O)/C=C/O.CC=C=C(O)F

| product | barrier (kcal/mol) | reaction energy (kcal/mol) | kind |
|---|---|---|---|
| C[C@H]1/C(=C(/O)F)CC(O)=C[C@H]1O | 16.6 | -57.0 | [4+2] cycloaddition |
| CC(=O)/C=C/O.CC=C=C(O)F | 17.2 | -12.0 |  |
| C/C(O)=C\C=O.C/C=C/C(=O)F | 20.8 | -55.1 |  |
| C=C(O)CC(O)/C(=C/C)C(=O)F | 21.2 | -62.0 | addition |
| C/C=C\C(O)(F)CC(=O)/C=C/O | 23.0 | -57.9 | addition |
| C/C=C1\CC(O)=C[C@H](O)[C@]1(O)F | 25.8 | -67.0 | [4+2] cycloaddition |
| C=C(O)C(C=O)/C(CC)=C(\O)F | 27.6 | -48.5 | addition |